Calculated reactions (gas phase, no zero-point energy; relative to separate molecules; closed-shell steps only)

CC[C:1](C(C)=O)([F:2])[CH2:3]C>>CC/[C:1](C(C)=O)=[CH:3]\C.[FH:2]
broken C1-F2, C3-H4; formed F2-H4
Ea = 60.4 ± 0.6 kcal/mol

CC[C:3](F)(C(C)=[O:4])[CH2:2][CH3:1]>>CC/[C:3](F)=C(/C)[OH:4].[CH2:1]=[CH2:2]
broken C1-H5, C2-C3; formed O4-H5
Ea = 66.6 ± 0.6 kcal/mol

CCC(F)(CC)C([CH3:1])=[O:2]>>CCC(F)(CC)C(=[CH2:1])[OH:2]
broken C1-H3; formed O2-H3
Ea = 71.0 ± 0.6 kcal/mol

CC[C:1](F)(CC)[C:2](=O)[CH3:3]>>CC[CH:1](F)CC.O=[C:2]=[CH2:3]
broken C1-C2, C3-H4; formed C1-H4
Ea = 90.1 ± 0.6 kcal/mol

CC[C:1](CC)([F:2])[C:3](=O)[CH3:4]>>CC[C:1](CC)=[C:3]=O.[F:2][CH3:4]
broken C1-F2, C3-C4; formed F2-C4
Ea = 120.3 ± 0.6 kcal/mol

CCC(C)(CC[NH2:3])[C:1]#[N:2]>>CCC1(C)CC[NH:3][C:1]1=[NH:2]
broken N3-H4; formed C1-N3, N2-H4
Ea = 64.1 ± 0.6 kcal/mol

CCC(C)(C#N)[CH2:1][CH2:2][NH2:3]>>CCC(C)(C#N)[CH:1]=[CH2:2].[NH3:3]
broken C1-H4, C2-N3; formed N3-H4
Ea = 67.8 ± 0.6 kcal/mol

CCC(C)(C#[N:1])CC[NH2:2]>>CCC1(C)[C][NH:1][NH:2]CC1
broken N2-H3; formed N1-N2, N1-H3
Ea = 91.1 ± 0.6 kcal/mol

CC(C#[N:2])(CCN)C[CH3:1]>>CC1(CCN)[C][NH:2][CH2:1]C1
broken C1-H3; formed C1-N2, N2-H3
Ea = 92.8 ± 0.6 kcal/mol

CC1CC[C:3](C[CH:2]=[CH2:1])=C1[OH:4]>>C[C@H]1CC[C@@:3]2(C[C@H:2]2[CH3:1])C1=[O:4]
broken O4-H5; formed C1-H5, C2-C3
Ea = 28.1 ± 0.4 kcal/mol

C=[CH:1][CH2:2]C1=C([OH:3])C(C)CC1>>C=[CH2:1].CC1CCC(=[CH2:2])C1=[O:3]
broken C1-C2, O3-H4; formed C1-H4
Ea = 54.5 ± 0.6 kcal/mol

C[CH:4]1CC[C:3](C[CH:2]=[CH2:1])=C1O>>C[C:4]1=C(O)[C@@:3]2(CC1)C[C@H:2]2[CH3:1]
broken C4-H5; formed C1-H5, C2-C3
Ea = 58.0 ± 0.4 kcal/mol

CC1C[CH2:4]C(C[CH:2]=[CH2:1])=[C:3]1O>>C[C@H]1C[CH:4]=C2C[CH2:2][CH2:1][C@:3]21O
broken C4-H5; formed C1-C3, C2-H5
Ea = 69.3 ± 2.0 kcal/mol

CC1CCC([CH2:3][CH:2]=[CH2:1])=C1O>>CC1CCC([CH:3]2[CH2:1][CH2:2]2)=C1O
broken C3-H4; formed C1-C3, C2-H4
Ea = 70.2 ± 0.4 kcal/mol

CC1CCC([CH2:2]C=[CH2:1])=C1O>>CC1CCC(/[CH:2]=C/[CH3:1])=C1O
broken C2-H3; formed C1-H3
Ea = 80.6 ± 0.4 kcal/mol

C[N:3]1C([CH2:5]Cl)[S:4]1.O=[C:1]=C1N=[CH:2][C]N1>>C[NH:3][C@H]1[S:4][C@H:2]2[C]NC(=N2)[C:1](=O)[C@H:5]1Cl
broken N3-S4, C5-H6; formed C1-C5, C2-S4, N3-H6
Ea = 63.3 ± 0.9 kcal/mol